Calculated reaction path (electronic energies, gas phase; machine-learned potential, ±0.8 kcal/mol)

O/C=C(/COCO)[C@@H]1N[C@H]1O → NC(O)/C=C(\C=O)COCO

Reactant (Å):
O -1.85 1.64 -2.06
C -1.44 1.53 -0.79
C -0.34 0.90 -0.35
C -0.02 0.88 1.11
O -0.04 -0.48 1.56
C 0.51 -0.63 2.84
O -0.27 -0.04 3.84
C 0.60 0.16 -1.23
N 0.21 -0.01 -2.66
C 0.30 -1.17 -1.76
O 1.37 -2.02 -1.92
H -1.24 1.10 -2.60
H -2.10 2.02 -0.09
H 0.98 1.29 1.29
H -0.74 1.48 1.67
H 0.61 -1.70 2.99
H 1.48 -0.14 2.91
H -1.11 -0.50 3.87
H 1.66 0.33 -1.04
H 1.04 0.02 -3.23
H -0.65 -1.63 -1.53
H 1.11 -2.73 -2.52

Transition state (Å), 21.1 kcal/mol above it:
O -2.04 0.93 -1.94
C -1.71 0.97 -0.72
C -0.52 0.46 -0.20
C -0.04 0.82 1.15
O 0.19 -0.37 1.93
C 0.89 -0.12 3.11
O 0.17 0.64 4.04
C 0.36 -0.28 -1.05
N 0.31 0.17 -2.69
C -0.03 -1.16 -2.14
O 0.87 -2.15 -2.45
H -0.54 0.76 -2.78
H -2.36 1.50 -0.01
H 0.91 1.37 1.12
H -0.77 1.46 1.65
H 1.15 -1.10 3.51
H 1.80 0.46 2.91
H -0.60 0.13 4.29
H 1.39 -0.42 -0.75
H 1.17 0.27 -3.21
H -1.08 -1.39 -2.27
H 0.55 -2.64 -3.21

Product (Å), at -14.7 kcal/mol:
O -2.17 0.22 -1.32
C -1.55 0.34 -0.29
C -0.10 0.12 -0.13
C 0.47 0.54 1.19
O -0.03 -0.35 2.18
C 0.24 0.09 3.48
O -0.50 1.23 3.84
C 0.67 -0.42 -1.09
N 0.00 0.18 -3.41
C 0.23 -0.88 -2.45
O 1.27 -1.71 -2.91
H -0.88 0.63 -3.21
H -2.07 0.64 0.64
H 1.56 0.50 1.16
H 0.17 1.56 1.43
H 0.03 -0.75 4.13
H 1.29 0.39 3.58
H -1.42 0.96 3.92
H 1.73 -0.55 -0.89
H 0.74 0.87 -3.36
H -0.71 -1.43 -2.37
H 1.10 -1.87 -3.84

Bond lengths, start to saddle to product (Å; atoms in order): O1-H12 0.98, 1.73, 2.32; C8-N9 1.50, 1.70, 2.49; N9-H12 1.83, 1.04, 1.01